Lowest calculated barriers found (gas phase, no zero-point energy; reactants and products apart; ±0.6 kcal/mol)

{
  "reactant": "CCC1C=CCC1.F",
  "reactions_kcal_mol": [
    {
      "product": "CC[C@@H]1CC[C@H](F)C1",
      "reaction_energy": -14,
      "barrier": 43,
      "type": "addition"
    },
    {
      "product": "CC[C@@H]1CC[C@@H](F)C1",
      "reaction_energy": -14,
      "barrier": 45,
      "type": "addition"
    },
    {
      "product": "CC[C@@H]1CCC[C@H]1F",
      "reaction_energy": -14,
      "barrier": 46,
      "type": "addition"
    },
    {
      "product": "CCC(/C=C\\F)CC",
      "reaction_energy": 4,
      "barrier": 93
    },
    {
      "product": "C.FCC1C=CCC1",
      "reaction_energy": 8,
      "barrier": 97
    }
  ]
}